[1,2] hydrogen shift, calculated (electronic energies, gas phase; closed-shell steps only; machine-learned potential)

reaction energy in kJ/mol
CC(C)(Cl)C1(F)C=CCO1>>CC(C)(Cl)C1(F)C=C[CH-][OH+]1  300 ± 3
[SiH3]C1N=CCN1>>[SiH3]C1N[C]CN1  141 ± 2
C[C@@H]1N=N[SiH2][C@H]2C[C@@H]12>>C[C@@H]1N=[NH+][SiH-][C@H]2C[C@@H]12  48 ± 2
C/C(NN)=C(/N)C#CN>>C/C(=[NH+]\N)C(N)=C=C[NH-]  107 ± 3
FC1C=NCO1>>FC1=C[N-]C[OH+]1  316 ± 2
CCC1COC=C1C>>CC[C@@H]1CO[C][C@@H]1C  172 ± 1
CC1=NSCN=C1>>CC1=NSCN[C]1  138 ± 2
C[Si](N)(O)N1CC=C1F>>C[Si](N)(O)[N+]1=CC[C-]1F  140 ± 3
NNC(=S)CN(N)CCS>>NN/C([S-])=C/[NH+](N)CCS  86 ± 3
C=C[B-]1(C)[NH2+]O1>>C=C[B-]1(C)N[OH+]1  69 ± 2
C1=C2OCC2O1>>C1=[O+][C-]2COC12  71 ± 1
N=CN(O)CSC#CN>>N=C[C]SCN(O)C=N  96 ± 3